Calculated start, saddle point and product (gas phase, electronic energies; from a machine-learned potential, ±0.4 kcal/mol)

C/C=C\CF.[OH-] → C=CC(C)O.[F-]

Reactant (Å):
C -1.066 -0.684 -0.099
C 0.240 -0.443 0.086
C 0.988 0.815 -0.214
C -2.051 0.280 -0.642
F -2.557 -0.151 -1.891
H -1.465 -1.652 0.184
H 0.892 -1.185 0.545
H 1.675 0.972 0.620
H 0.357 1.685 -0.398
H 1.620 0.653 -1.090
H -1.613 1.261 -0.808
H -2.928 0.379 -0.000
O 2.640 -0.837 1.590
H 3.320 -1.189 2.171

Transition state (Å), 6.1 kcal/mol above it:
C -0.716 -0.832 0.069
C 0.631 -0.606 0.072
C 1.296 0.500 -0.689
C -1.708 0.182 -0.304
F -2.181 0.052 -1.663
H -1.089 -1.756 0.496
H 1.272 -1.437 0.326
H 2.298 0.657 -0.301
H 0.751 1.437 -0.580
H 1.341 0.256 -1.756
H -1.308 1.192 -0.246
H -2.619 0.119 0.292
O 1.404 0.239 1.899
H 0.680 -0.100 2.436

Product (Å), at -25.2 kcal/mol:
C -0.590 -0.883 0.633
C 0.800 -0.336 0.440
C 0.849 0.909 -0.417
C -1.603 -0.715 -0.222
F -0.986 0.602 -2.738
H -0.713 -1.472 1.540
H 1.430 -1.113 -0.001
H 1.887 1.207 -0.572
H 0.331 1.719 0.107
H 0.331 0.774 -1.382
H -1.498 -0.169 -1.174
H -2.558 -1.174 0.017
O 1.410 -0.106 1.731
H 0.962 0.663 2.090

Changing bonds at start, saddle and product (Å; atoms numbered as listed): C4–F5 1.42, 1.44, 2.91; C2–O13 2.86, 2.16, 1.45


C/C=C(/C)C(S)N(O)S → C/C=C(/C)C([S-])[NH+](O)S ([1,3] hydrogen shift)

Reactant (Å):
C 0.241 1.247 -2.334
C -0.706 0.367 -1.581
C -0.519 -0.272 -0.420
C -1.599 -1.130 0.174
C 0.777 -0.188 0.337
S 1.721 -1.748 0.275
N 0.562 0.163 1.759
O 1.870 0.425 2.318
S -0.313 1.649 1.873
H -0.182 2.245 -2.450
H 0.402 0.850 -3.337
H 1.213 1.349 -1.860
H -1.676 0.235 -2.051
H -1.327 -2.187 0.152
H -2.521 -1.014 -0.390
H -1.790 -0.860 1.212
H 1.461 0.534 -0.111
H 0.726 -2.534 0.702
H 2.165 -0.462 2.553
H -0.754 1.412 3.113

Transition state (Å), 30.8 kcal/mol above it:
C 0.289 1.562 -2.072
C -0.664 0.522 -1.576
C -0.504 -0.371 -0.585
C -1.586 -1.357 -0.249
C 0.768 -0.439 0.202
S 1.404 -2.103 0.593
N 0.543 -0.072 1.672
O 1.791 0.361 2.217
S -0.626 1.207 1.958
H -0.179 2.546 -2.028
H 0.537 1.376 -3.117
H 1.217 1.613 -1.510
H -1.610 0.484 -2.106
H -1.254 -2.373 -0.456
H -2.482 -1.143 -0.828
H -1.848 -1.314 0.809
H 1.530 0.234 -0.175
H 0.567 -1.333 1.858
H 2.336 -0.436 2.048
H -0.479 1.117 3.286

Product (Å), at 17.2 kcal/mol:
C 0.169 1.533 -2.097
C -0.712 0.454 -1.554
C -0.468 -0.416 -0.561
C -1.466 -1.478 -0.197
C 0.831 -0.413 0.191
S 1.734 -1.932 0.306
N 0.492 -0.053 1.680
O 1.668 -0.065 2.435
S -0.306 1.508 1.839
H -0.342 2.495 -2.055
H 0.389 1.335 -3.146
H 1.115 1.632 -1.573
H -1.666 0.349 -2.061
H -1.040 -2.466 -0.357
H -2.370 -1.366 -0.792
H -1.765 -1.425 0.855
H 1.457 0.431 -0.092
H -0.104 -0.809 2.028
H 2.137 -0.836 1.951
H -0.007 1.602 3.141

Bond lengths, start to saddle to product (Å; atoms in order): S6–H18 1.34, 1.70, 2.76; N7–H18 2.90, 1.28, 1.02


C/C=C/[SiH3].C[O-] → CO.[CH2-]/C=C/[SiH3] (hydrogen transfer between molecules)

Reactant (Å):
C -1.074 -0.865 -1.040
C -0.833 0.168 -0.206
C -1.093 0.203 1.247
Si -0.637 -0.821 -2.816
H -1.537 -1.752 -0.615
H -0.356 1.054 -0.619
H -1.547 1.154 1.535
H -0.124 0.116 1.842
H -1.753 -0.614 1.547
H -1.809 -1.076 -3.694
H 0.365 -1.843 -3.212
H -0.093 0.507 -3.180
C 2.146 0.817 1.905
O 1.349 0.084 2.718
H 2.579 1.731 2.379
H 3.028 0.266 1.497
H 1.625 1.209 0.986

Transition state (Å), 1.1 kcal/mol above it:
C -1.027 -0.858 -1.004
C -0.873 0.216 -0.182
C -1.085 0.278 1.252
Si -0.593 -0.800 -2.769
H -1.410 -1.775 -0.562
H -0.483 1.128 -0.636
H -1.439 1.258 1.578
H 0.013 0.112 1.887
H -1.747 -0.512 1.614
H -1.741 -1.058 -3.686
H 0.427 -1.798 -3.195
H -0.063 0.540 -3.124
C 2.063 0.727 1.819
O 1.180 -0.003 2.571
H 2.484 1.602 2.353
H 2.933 0.140 1.465
H 1.595 1.140 0.895

Product (Å), at -9.9 kcal/mol:
C -1.152 -0.233 -0.847
C -1.063 0.717 0.185
C -1.421 0.626 1.516
Si -0.454 0.058 -2.469
H -1.594 -1.197 -0.601
H -0.621 1.673 -0.104
H -1.388 1.502 2.149
H 0.416 -0.179 2.050
H -1.931 -0.251 1.900
H -1.352 -0.230 -3.635
H 0.777 -0.717 -2.862
H -0.046 1.486 -2.610
C 2.033 -0.582 1.072
O 1.279 -0.590 2.263
H 2.252 0.435 0.732
H 2.979 -1.085 1.276
H 1.519 -1.096 0.257

Changing bonds at start, saddle and product (Å; atoms numbered as listed): C3–H8 1.14, 1.28, 2.07; H8–O14 1.71, 1.36, 0.98